Calculated reactions (gas phase, electronic energies; products apart; closed-shell steps only; from a machine-learned potential)

C[C@H](CN)[C@@:1]1(C)[CH2:2][CH2:3][NH:4]1>>CC(CN)[C:1](C)=[NH:4].[CH2:2]=[CH2:3]
broken C1–C2, C3–N4
barrier 59 ± 2 kcal/mol; reaction energy 9 ± 1 kcal/mol

C[C@H](CN)[C@@:1]1(C)[CH2:2][CH2:3][NH:4]1>>CC(CN)[C:1](C)=[CH2:2].[CH2:3]=[NH:4]
broken C1–N4, C2–C3
barrier 63 ± 2 kcal/mol; reaction energy 15 ± 1 kcal/mol

C[C@H](CN)[C@@:1]1([CH3:2])CC[NH:3]1>>CC(CN)[C:1]1=[N:3]CC1.[CH4:2]
broken C1–C2, N3–H4; formed C2–H4
barrier 85 ± 2 kcal/mol; reaction energy 12 ± 1 kcal/mol